Lowest calculated barriers found (gas phase, electronic energies; relative to separate molecules; products apart, ions in contact; closed-shell steps only)

Reactant: C=C(F)C(=O)C(=O)F
Product: C=C(F)C(=O)F.[C-]#[O+]
Barrier: 43.2 ± 0.6 kcal/mol
Reaction energy: -4.1 ± 0.6 kcal/mol

Reactant: C=C(F)C(=O)C(=O)F
Product: O=C=C(F)CC(=O)F
Barrier: 76.2 ± 0.6 kcal/mol
Reaction energy: 8.6 ± 0.6 kcal/mol

Reactant: C=C(F)C(=O)C(=O)F
Product: C#CC(=O)C(=O)F.F
Barrier: 81.8 ± 0.6 kcal/mol
Reaction energy: 28.3 ± 0.6 kcal/mol


Reactant: C[SiH2]C1CCC1=C=C(N)F
Product: C[SiH2]C1CCC1=C=C=N.F
Barrier: 44.1 ± 0.7 kcal/mol
Reaction energy: 13.6 ± 0.7 kcal/mol

Reactant: C[SiH2]C1CCC1=C=C(N)F
Product: C[SiH2]C1CC/C1=C/C(=N)F
Barrier: 46.9 ± 0.7 kcal/mol
Reaction energy: -28.2 ± 0.7 kcal/mol

Reactant: C[SiH2]C1CCC1=C=C(N)F
Product: CCC(C#CC(=N)F)[SiH2]C
Barrier: 55.1 ± 0.7 kcal/mol
Reaction energy: -15.7 ± 0.7 kcal/mol

Reactant: C[SiH2]C1CCC1=C=C(N)F
Product: C[SiH2]CCCC#CC(=N)F
Barrier: 55.5 ± 0.7 kcal/mol
Reaction energy: -13.7 ± 0.7 kcal/mol

Reactant: C[SiH2]C1CCC1=C=C(N)F
Product: C[SiH2]C1=C(/C=C(\N)F)CC1
Barrier: 71.4 ± 0.7 kcal/mol
Reaction energy: -20.9 ± 0.7 kcal/mol

Reactant: C[SiH2]C1CCC1=C=C(N)F
Product: C[SiH2]C1CC=C1/C=C(\N)F
Barrier: 78.8 ± 0.7 kcal/mol
Reaction energy: -18.5 ± 0.7 kcal/mol


Reactant: ClSC1CCPSC1
Product: C1CP2SCC1[SH+]2.[Cl-]
Barrier: 33.3 ± 0.6 kcal/mol
Reaction energy: 11.2 ± 0.6 kcal/mol

Reactant: ClSC1CCPSC1
Product: SC1CCP(Cl)SC1
Barrier: 56.8 ± 2.1 kcal/mol
Reaction energy: -24.2 ± 0.6 kcal/mol

Reactant: ClSC1CCPSC1
Product: C1=CSPCC1.SCl
Barrier: 60.7 ± 0.6 kcal/mol
Reaction energy: 26.8 ± 0.6 kcal/mol

Reactant: ClSC1CCPSC1
Product: Cl.S=C1CCPSC1
Barrier: 61.3 ± 0.6 kcal/mol
Reaction energy: 13.4 ± 0.6 kcal/mol

Reactant: ClSC1CCPSC1
Product: Cl[SH+][C-]1CCPSC1
Barrier: 61.8 ± 0.6 kcal/mol
Reaction energy: 29.5 ± 0.6 kcal/mol

Reactant: ClSC1CCPSC1
Product: C1=CCSPC1.SCl
Barrier: 69.4 ± 0.6 kcal/mol
Reaction energy: 29.6 ± 0.6 kcal/mol

Reactant: ClSC1CCPSC1
Product: P=CCC(CS)SCl
Barrier: 81.7 ± 0.6 kcal/mol
Reaction energy: 35.9 ± 0.6 kcal/mol


Reactant: C/C(S)=C\CO.C[Si]1(O)CC1=O
Product: CC(=S)[C@@H](CO)[C@@]1(O)C[Si@@]1(C)O
Barrier: 11.9 ± 0.9 kcal/mol
Reaction energy: -31.6 ± 0.8 kcal/mol


Reactant: COC(O)CP.N/C(Br)=C\O
Product: CO[C@@H](CP)O[C@@H](O)[C@H](N)Br
Barrier: 47.2 ± 0.8 kcal/mol
Reaction energy: -23.0 ± 0.8 kcal/mol

Reactant: COC(O)CP.N/C(Br)=C\O
Product: CO[C@@H](CP)O[C@H](O)[C@@H](N)Br
Barrier: 56.1 ± 0.8 kcal/mol
Reaction energy: -21.2 ± 0.8 kcal/mol


Reactant: CCN(S)OC(C)(C)NO
Product: CC(C)(O)NO.CCN=S
Barrier: 36.0 ± 0.7 kcal/mol
Reaction energy: -6.6 ± 2.1 kcal/mol


Reactant: C/C(N)=N/C(C)S
Product: C/C=N/C(C)=N.S
Barrier: 28.8 ± 0.5 kcal/mol
Reaction energy: 21.8 ± 0.5 kcal/mol

Reactant: C/C(N)=N/C(C)S
Product: C=C/N=C(/C)N.S
Barrier: 61.1 ± 2.1 kcal/mol
Reaction energy: 21.9 ± 0.5 kcal/mol

Reactant: C/C(N)=N/C(C)S
Product: C.CC(=N)/N=C/S
Barrier: 66.3 ± 0.5 kcal/mol
Reaction energy: 20.7 ± 0.5 kcal/mol

Reactant: C/C(N)=N/C(C)S
Product: C=C(N)NC(C)S
Barrier: 66.6 ± 0.5 kcal/mol
Reaction energy: 10.5 ± 0.5 kcal/mol


Reactant: C[C@@H]1C(CCCBr)[C@H]1C
Product: Br.C=CCC1[C@@H](C)[C@@H]1C
Barrier: 61.1 ± 0.7 kcal/mol
Reaction energy: 22.4 ± 0.7 kcal/mol

Reactant: C[C@@H]1C(CCCBr)[C@H]1C
Product: C[C@@H]1C(C[C@@H](C)Br)[C@H]1C
Barrier: 67.1 ± 0.7 kcal/mol
Reaction energy: -1.8 ± 0.6 kcal/mol

Reactant: C[C@@H]1C(CCCBr)[C@H]1C
Product: CC/C(C)=C/CCCBr
Barrier: 74.9 ± 0.7 kcal/mol
Reaction energy: -6.3 ± 0.6 kcal/mol

Reactant: C[C@@H]1C(CCCBr)[C@H]1C
Product: CCC(C)/C=C/CCBr
Barrier: 77.2 ± 0.6 kcal/mol
Reaction energy: -4.7 ± 0.6 kcal/mol

Reactant: C[C@@H]1C(CCCBr)[C@H]1C
Product: C=CC(C)CCCCBr
Barrier: 77.8 ± 2.1 kcal/mol
Reaction energy: -3.0 ± 0.6 kcal/mol

Reactant: C[C@@H]1C(CCCBr)[C@H]1C
Product: CCC(C)/C=C\CCBr
Barrier: 78.4 ± 2.1 kcal/mol
Reaction energy: -4.3 ± 0.6 kcal/mol


Reactant: C=C/C=C/NO.S/C=C1\CN1
Product: ON[C@@H]1C=CC[C@@H](S)[C@@]12CN2
Barrier: 21.9 ± 0.8 kcal/mol
Reaction energy: -54.7 ± 0.8 kcal/mol

Reactant: C=C/C=C/NO.S/C=C1\CN1
Product: C=C/C=C/[NH-].O.S=CC1=[NH+]C1
Barrier: 27.8 ± 0.8 kcal/mol
Reaction energy: -9.3 ± 2.2 kcal/mol

Reactant: C=C/C=C/NO.S/C=C1\CN1
Product: C/C=C\[C@@H](NO)[C@H]1N/C1=C/S
Barrier: 49.0 ± 0.8 kcal/mol
Reaction energy: -22.1 ± 0.8 kcal/mol


Reactant: CC1=CC[C@@H]([C@@H](C)CF)N1
Product: CC1=N[C@H]2C[C@@H]1C[C@@H]2C.F
Barrier: 53.2 ± 0.7 kcal/mol
Reaction energy: -3.7 ± 0.7 kcal/mol

Reactant: CC1=CC[C@@H]([C@@H](C)CF)N1
Product: C=C(C)C1CC=C(C)N1.F
Barrier: 61.1 ± 0.7 kcal/mol
Reaction energy: 11.3 ± 0.7 kcal/mol

Reactant: CC1=CC[C@@H]([C@@H](C)CF)N1
Product: CC(=N)[C@H]1C[C@H]1[C@@H](C)CF
Barrier: 73.0 ± 2.1 kcal/mol
Reaction energy: 13.5 ± 0.7 kcal/mol

Reactant: CC1=CC[C@@H]([C@@H](C)CF)N1
Product: CC(=N)/C=C\CC(C)CF
Barrier: 79.1 ± 0.7 kcal/mol
Reaction energy: 9.9 ± 0.7 kcal/mol

Reactant: CC1=CC[C@@H]([C@@H](C)CF)N1
Product: CC1=CCC=N1.CCCF
Barrier: 100.0 ± 0.7 kcal/mol
Reaction energy: 16.1 ± 0.7 kcal/mol


Reactant: CCC#C/N=C\CS
Product: CCC=C=NC1CS1
Barrier: 37.2 ± 0.6 kcal/mol
Reaction energy: -8.3 ± 0.6 kcal/mol

Reactant: CCC#C/N=C\CS
Product: C=CN=C=C(S)CC
Barrier: 43.5 ± 0.6 kcal/mol
Reaction energy: -7.3 ± 0.6 kcal/mol

Reactant: CCC#C/N=C\CS
Product: CCC1=C=NCCS1
Barrier: 53.2 ± 2.1 kcal/mol
Reaction energy: -4.1 ± 0.6 kcal/mol

Reactant: CCC#C/N=C\CS
Product: CCC#CNC1CS1
Barrier: 58.4 ± 0.6 kcal/mol
Reaction energy: 3.5 ± 0.6 kcal/mol

Reactant: CCC#C/N=C\CS
Product: CC=C=C=NCCS
Barrier: 78.8 ± 0.6 kcal/mol
Reaction energy: 5.0 ± 0.6 kcal/mol


Reactant: CNN1CC(C#N)S1
Product: C/N=N/CC(S)C#N
Barrier: 21.5 ± 2.1 kcal/mol
Reaction energy: -15.9 ± 0.6 kcal/mol

Reactant: CNN1CC(C#N)S1
Product: C=CC#N.CNN=S
Barrier: 48.1 ± 2.1 kcal/mol
Reaction energy: 8.4 ± 0.6 kcal/mol

Reactant: CNN1CC(C#N)S1
Product: C=NNCC(S)C#N
Barrier: 66.4 ± 0.6 kcal/mol
Reaction energy: -14.7 ± 0.6 kcal/mol